Calculated reaction energies (gas phase, no zero-point energy; products apart, ions in contact; closed-shell steps only; from a machine-learned potential)

reactant: CC1=C2[PH:1][CH:2]2[C:3](=O)[O:4]1
product: CC(C(=[PH:1])[CH:2]=[C:3]=O)=[O:4]
bonds: broken P1–C2, C3–O4
reaction energy: -15.0 ± 0.6 kcal/mol

reactant: C[C:1]1=[C:2]2C(C(=O)O1)[PH:3]2
product: C[C@:1]12OC(=O)[C@@H]3[C@H:2]1[P:3]32
bonds: broken P3–H4; formed C1–P3, C2–H4
reaction energy: -26.4 ± 0.6 kcal/mol

reactant: CC1=[C:1]2P[CH:2]2[C:3](=O)[O:4]1
product: CC([CH:1]1P[C:2]1=[C:3]=O)=[O:4]
bonds: broken C2–H5, C3–O4; formed C1–H5
reaction energy: -4.6 ± 0.6 kcal/mol

reactant: COC(C)(C)[CH2:2]N(C)[BH2:1]
product: COC(C)(C)/[CH:2]=[N+](/C)[BH3-:1]
bonds: broken C2–H3; formed B1–H3
reaction energy: 28.6 ± 0.6 kcal/mol

reactant: BN(C)C[C:1](C)([CH3:2])[O:3]C
product: BN(C)C[C:1](C)=[CH2:2].C[OH:3]
bonds: broken C1–O3, C2–H4; formed O3–H4
reaction energy: 16.9 ± 0.6 kcal/mol

reactant: BN(C)[CH2:1][C:2](C)(C)[O:3]C
product: BN(C)[CH:1]=[C:2](C)C.C[OH:3]
bonds: broken C1–H4, C2–O3; formed O3–H4
reaction energy: 15.7 ± 0.7 kcal/mol

reactant: BN(C)C[C:1](OC)([CH3:2])[CH3:3]
product: BN(C)C[C:1](OC)=[CH2:2].[CH4:3]
bonds: broken C1–C3, C2–H4; formed C3–H4
reaction energy: 18.4 ± 0.6 kcal/mol

reactant: C=C(C)[O:1][O:2]N(C)OC
product: C=C(C)[O-:1].CO[N+](C)=[O:2]
bonds: broken O1–O2
reaction energy: -14.2 ± 2.1 kcal/mol

reactant: C[C@@H](O)[C@@H](C)[O:1][CH2:2][NH2:3]
product: C[C@@H](O)[C@@H](C)[OH:1].[CH2:2]=[NH:3]
bonds: broken O1–C2, N3–H4; formed O1–H4
reaction energy: 17.4 ± 0.6 kcal/mol

reactant: C[C@H](O)[C@H:1]([CH3:2])[O:3]CN
product: CC(O)[CH:1]=[CH2:2].NC[OH:3]
bonds: broken C1–O3, C2–H4; formed O3–H4
reaction energy: 19.6 ± 0.6 kcal/mol

reactant: C[C@H](O)[C@H:1](C)[O:2][CH2:3][NH2:4]
product: C[C@H](O)[C@H:1](C)[NH2:4].[O:2]=[CH2:3]
bonds: broken C1–O2, C3–N4; formed C1–N4
reaction energy: 14.3 ± 0.6 kcal/mol

reactant: C[C@H:1]([OH:2])[C@H:3](C)OCN
product: C/[CH:1]=[C:3](\C)OCN.[OH2:2]
bonds: broken C1–O2, C3–H4; formed O2–H4
reaction energy: 13.9 ± 0.6 kcal/mol

reactant: C[C@H](OCN)[C@H:2]([CH3:1])[OH:3]
product: CC(OCN)[CH:2]=[CH2:1].[OH2:3]
bonds: broken C1–H4, C2–O3; formed O3–H4
reaction energy: 17.9 ± 0.6 kcal/mol

reactant: C[C@@H:1]([OH:2])[C@@H:3](C)OCN
product: C[CH2:3]OCN.C[CH:1]=[O:2]
bonds: broken C1–C3, O2–H4; formed C3–H4
reaction energy: 17.7 ± 0.6 kcal/mol

reactant: O=[C:1]=C1C(=[C:2]=S)CC1F
product: O=[C:1]1C2=C(CC2F)[C:2]1=S
bonds: formed C1–C2
reaction energy: 21.1 ± 0.6 kcal/mol

reactant: O=[C:1]=C1C(=C=S)C[CH:2]1[F:3]
product: O=[C:1](C1=[CH:2]CC1=C=S)[F:3]
bonds: broken C2–F3; formed C1–F3
reaction energy: -17.4 ± 0.6 kcal/mol

reactant: O=[C:1]=C1C(=[C:2]=[S:3])C[CH:4]1F
product: O=[C:1]1C2=[C:4](F)CC2=[CH:2][S:3]1
bonds: broken C4–H5; formed C1–S3, C2–H5
reaction energy: -17.4 ± 0.6 kcal/mol

reactant: O=[C:1]=C1C(=C=S)C[CH:2]1F
product: O=[CH:1]C1=[C:2](F)CC1=C=S
bonds: broken C2–H3; formed C1–H3
reaction energy: 0.2 ± 0.6 kcal/mol

reactant: C/N=[C:1]1/N(C)C(=S)N=C=[CH:2]1
product: CN=[C:1]=[N+](C)/C([S-])=N\C#[CH:2]
bonds: broken C1–C2
reaction energy: 29.4 ± 0.7 kcal/mol

reactant: CN1C(=S)N=[C:4]=[CH:3]/[C:2]1=N\[CH3:1]
product: CN1C(=S)N=[C:4]2[C:2]1=N[CH2:1][CH2:3]2
bonds: broken C1–H5, C2–C3; formed C1–C3, C2–C4, C3–H5
reaction energy: -57.0 ± 0.7 kcal/mol

reactant: CN1C(=S)N=[C:2]=C/C1=N\[CH3:1]
product: Cn1c(N=[CH2:1])c[cH:2]nc1=S
bonds: broken C1–H3; formed C2–H3
reaction energy: -46.7 ± 0.7 kcal/mol